Easiest computed reactions found for O=C/C=C/CF, by partner (gas phase, no zero-point energy; relative to separate molecules; ±2 kJ/mol)

| partner | products | barrier (kJ/mol) | reaction energy (kJ/mol) |
|---|---|---|---|
| formaldehyde oxide | FC/C=C/C1OCOO1 | -27 | -213 |
| methylborane | CBC(C=O)CCF | -12 | -154 |
| ozone | O=C[C@@H]1OOO[C@H]1CF | 17 | -218 |
| pyrrole | O=C[C@@H]1[C@@H](CF)[C@@H]2C=C[C@H]1N2 | 89 | -19 |
| methanethiol | CSC(O)/C=C/CF | 138 | -56 |
| ammonia | NC(CF)CC=O | 169 | -66 |